Isomers, calculated energies in kJ/mol (electronic energies, gas phase; best shapes found)

| isomer | energy |
|---|---|
| N=C(F)C(Cl)Br | 0 |
| N=CC(F)(Cl)Br | 38 ± 2 |
| F[C@@]1(Br)N[C@H]1Cl | 97 ± 2 |
| F[C@@]1(Cl)N[C@H]1Br | 97 ± 2 |
| F/C(Cl)=C\NBr | 133 ± 2 |
| F/C(Br)=C\NCl | 160 ± 2 |

| isomer | energy |
|---|---|
| CC1NC=NS1 | 0 |
| C1=NSCCN1 | 6 ± 2 |
| C=CS/N=C\N | 55 ± 2 |
| C=CSNC=N | 73 ± 2 |
| C=N/C=N\SC | 95 ± 2 |
| C1=N[SH+]CC[N-]1 | 163 ± 2 |
| CC/N=C\N=S | 166 ± 9 |
| [NH-]/C=N\[S+]1CC1 | 180 ± 2 |

| isomer | energy |
|---|---|
| C=NC(CO)S/C=N/O | 0 |
| O=NCSC1COCN1 | 28 ± 3 |
| C=NC(CO)SCN=O | 63 ± 3 |

| isomer | energy |
|---|---|
| CN1PCOCC1[SiH2]Br | 0 |
| CN1PCOCC1([SiH3])Br | 108 ± 3 |
| C=PN(C)C([SiH3])(Br)CO | 138 ± 3 |

| isomer | energy |
|---|---|
| OC1COC=C(CF)C1=S | 0 |
| F/C=C1\COCCOC1=S | 60 ± 3 |
| C=C(COCC=O)C(F)=S | 72 ± 3 |
| O=CCOCC(=C=S)CF | 117 ± 3 |
| O/C=C/OCC(=C=S)CF | 157 ± 3 |
| O=C/C=[O+]/C/C(=C/[S-])CF | 247 ± 9 |

| isomer | energy |
|---|---|
| O=C1CC(Br)C=C1S | 0 |
| OC1=CC(Br)CC1=S | 16 ± 2 |
| O=C1CC(Br)CC1=S | 39 ± 2 |
| C=CCC(=S)C(=O)Br | 104 ± 2 |
| C=C(Br)CC(S)=C=O | 128 ± 2 |

| isomer | energy |
|---|---|
| C=C1C(S)=CNCC1N | 0 |
| CC1=C(S)C=NCC1N | 6 ± 3 |
| C=C1C(=S)CNCC1N | 32 ± 3 |
| C[C@@]12N[C@@H]1CNC=C2S | 57 ± 3 |
| CC1=C([S-])C=[NH+]CC1N | 64 ± 3 |

| isomer | energy |
|---|---|
| O=C(Br)CO/N=C(\O)[SiH3] | 0 |
| O=C(Br)CO/N=C(/O)[SiH3] | 18 ± 3 |
| O=C([SiH3])N1OCC1(O)Br | 91 ± 3 |
| OC(=[SiH2])N1OCC1(O)Br | 238 ± 3 |

| isomer | energy |
|---|---|
| C/C(=C\C=O)ON | 0 |
| C/C(=C/C=O)ON | 9 ± 2 |
| CC(=C=CO)ON | 112 ± 2 |

| isomer | energy |
|---|---|
| C=C1OCC2=C1CC=NN2C | 0 |
| C=CC1=C(C=O)N(C)N=CC1 | 24 ± 3 |
| C=C=C1CC=NN(C)/C1=C/O | 123 ± 3 |